Isomers by computed energy, kcal/mol (electronic energies, gas phase; best shapes found)

isomer,energy
CC(C)/C(Br)=N/O[SiH](C)C,0
CC(C)/C(Br)=N\O[SiH](C)C,3 ± 1
CC(C)C(Br)(N=O)[SiH](C)C,38 ± 1
CC(C)C1(Br)[NH+]([O-])[Si]1(C)C,61 ± 1

isomer,energy
S=Cc1cccs1,0
S=C=C1C=CCS1,25 ± 1
C1=CC2SC=C2S1,36 ± 1
C=C=CC(=S)C=S,51 ± 1
S/C=C1\C=C=CS1,70 ± 2
C1=CC2SC=C1S2,76 ± 1

isomer,energy
CCC1(C)PS1,0
C/C=C(/C)PS,5 ± 1
CCC(C)=[PH]=S,9 ± 1
CC(=P)C(C)S,19 ± 1

isomer,energy
CC(=N)C(C)NO,0
C=C(N)C(C)NO,4 ± 1
CC(=[NH2+])C(C)N[O-],32 ± 1